Calculated reactions (gas phase, no zero-point energy; ±0.6 kcal/mol)

reaction, barrier (kcal/mol)
C/C=N/C(N)NCC>>CC/N=C/N.CC=N  50.5
C/C=N/C(N)NCC>>CC/N=C\N.CC=N  54.0
C/C=N/C(N)NCC>>C/C=N/C=N.CCN  54.7
C/C=N/C(N)NCC>>C/C=N/C=N\CC.N  61.7
C/C=N/C(N)NCC>>C=C/N=C/N.CCN  66.5
C/C=N/C(N)NCC>>C=CNC(N)NCC  68.9
N=C1C=C(N)O1>>N=C=CC(N)=O  4.8